Isomers, calculated energies in kJ/mol (gas phase, no zero-point energy; best shapes found; machine-learned potential, ±2 kJ/mol)

C/C=C(/N)C(N)[SiH2]ON < CCC(=N)C(N)([SiH3])ON < C/C=C(/N)C(N)([SiH3])ON
0, 104, 127

CN1CC(S)=CC1=O < CN1CC(=S)CC1=O < CN1C=C(S)CC1=O < C[NH+]1CC(=S)C=C1[O-] < COC1=NCC(=S)C1 < C=C1C/C(=N/C)OS1
0, 3, 14, 74, 78, 150